Easiest reactions found, calculated (gas phase, electronic energies; relative to separate molecules; products apart, ions in contact; closed-shell steps only; from a machine-learned potential)

Start: CC#C[C@@]1(CN)C[C@@H](S)C1

| product | barrier (kcal/mol) | reaction energy (kcal/mol) |
|---|---|---|
| C=N.CC=C=C1CC(S)C1 | 55.3 ± 0.7 | 28.2 ± 0.7 |
| CC#CC(C)(CN)CC=S | 67.7 ± 0.7 | -3.3 ± 0.7 |
| C=C=C=C(CN)CC(C)S | 77.4 ± 2.1 | 8.0 ± 0.7 |

Start: CC1=COC(C)(Br)O1

| product | barrier (kcal/mol) | reaction energy (kcal/mol) |
|---|---|---|
| Br.C=C1OC=C(C)O1 | 24.9 ± 0.6 | 23.5 ± 0.6 |
| CC(=O)O/C(C)=C\Br | 48.9 ± 0.6 | -7.8 ± 0.6 |
| C[C@]1(Br)O[C@]1(C)C=O | 62.2 ± 2.1 | 14.5 ± 0.6 |
| CC(=O)[C@H]1O[C@]1(C)Br | 62.5 ± 2.1 | 12.5 ± 0.6 |
| CC1=COC(CBr)O1 | 65.4 ± 0.6 | 9.9 ± 0.6 |

Start: N=C1CC(F)N1

| product | barrier (kcal/mol) | reaction energy (kcal/mol) |
|---|---|---|
| F.N=C1CC=N1 | 57.2 ± 0.4 | 23.0 ± 0.4 |
| F.N=C1C=CN1 | 57.5 ± 0.4 | 30.9 ± 0.4 |
| NC1=NC(F)C1 | 60.5 ± 0.4 | 1.6 ± 0.4 |
| C=CF.N=C=N | 64.1 ± 0.4 | 21.2 ± 0.4 |
| N=CCC(=N)F | 64.5 ± 0.4 | -3.1 ± 0.4 |
| [NH-]C1=CC(F)[NH2+]1 | 82.8 ± 0.4 | 41.2 ± 0.4 |
| CC(F)NC#N | 87.1 ± 0.5 | -8.6 ± 0.4 |
| NC1=CC(F)N1 | 92.2 ± 0.4 | 15.8 ± 0.4 |

Start: CN[C@@]1(C)S[C@@H](C)S1

| product | barrier (kcal/mol) | reaction energy (kcal/mol) |
|---|---|---|
| CC=S.CNC(C)=S | 25.4 ± 0.6 | 10.4 ± 0.6 |

Start: C=C1[NH+]=C(C)C([O-])=NO1

| product | barrier (kcal/mol) | reaction energy (kcal/mol) |
|---|---|---|
| C=C=O.CC(=N)N=C=O | 37.3 ± 2.1 | -53.3 ± 0.6 |
| C=C1N=C(C)C(=O)NO1 | 68.9 ± 0.6 | -30.0 ± 0.6 |
| C=C1N=C(C)C(O)=NO1 | 81.5 ± 0.6 | -26.1 ± 0.6 |

Start: CN1[C@H](O)CC[C@H]1Cl

| product | barrier (kcal/mol) | reaction energy (kcal/mol) |
|---|---|---|
| CNC(Cl)CCC=O | 42.2 ± 0.6 | 10.0 ± 0.6 |
| CN1C[C@H](Cl)C[C@H]1O | 65.5 ± 0.6 | 6.9 ± 0.6 |
| C[NH+]1C=CCC1O.[Cl-] | 77.6 ± 0.6 | 34.6 ± 0.6 |
| CCC(Cl)N(C)C=O | 83.5 ± 0.6 | -3.7 ± 0.6 |

Start: C=C(C)[N+]1(C)[BH-](C)N1C

| product | barrier (kcal/mol) | reaction energy (kcal/mol) |
|---|---|---|
| C=C(C)N(C)B(C)NC | 38.0 ± 2.1 | -65.5 ± 0.7 |
| C=C(C)N(C)BN(C)C | 40.6 ± 2.1 | -52.3 ± 0.7 |
| C=[NH+][BH-](C)N(C)C(=C)C | 55.0 ± 0.7 | -27.9 ± 0.7 |

Start: C=C1PNC1=O.CCC(S)C=O

| product | barrier (kcal/mol) | reaction energy (kcal/mol) |
|---|---|---|
| CCC(C=O)SCC1=[PH]2NC12O | 27.4 ± 0.8 | -0.8 ± 0.8 |